Lowest calculated barriers found (electronic energies, gas phase; relative to separate molecules; closed-shell steps only; ±1 kcal/mol)

product, barrier, reaction energy (kcal/mol)

C1=CC(c2ccncc2)CC1.CCO
CCO[C@H]1CC[C@@H](c2ccncc2)C1	56.2	-15.5  (addition)
CCO[C@H]1CCC[C@@H]1c1ccncc1	57.5	-16.1  (addition)

C=CN(C)C.NC(=O)C1C=CCC1
C[C@H]([C@@H]1C=CC[C@H]1C(N)=O)N(C)C	40.3	-18.4  (addition)